Lowest calculated barriers found (gas phase, no zero-point energy; products apart)

reaction, barrier, reaction energy (kJ/mol)
C#C[C@@]1([C@H](C)O)CS1>>C#C/C(=C/S)C(C)O  219 ± 9  +9 ± 2
C#C[C@@]1([C@H](C)O)CS1>>C=C=C1CS1.CC=O  226 ± 2  +103 ± 2
C#C[C@@]1([C@H](C)O)CS1>>CC(O)C1=C=CSC1  230 ± 2  +85 ± 2
C#C[C@@]1([C@H](C)O)CS1>>CC1OC[C-]2[S+]3CC213  327 ± 2  +150 ± 2
C#C[C@@]1([C@H](C)O)CS1>>C#CC1CS1.CC=O  375 ± 2  +79 ± 2
C#C[C@@]1([C@H](C)O)CS1>>C.C#CC1(C=O)CS1  385 ± 2  +65 ± 2